[1,4] hydrogen shift, calculated barrier (electronic energies, gas phase; closed-shell steps only)

barrier in kcal/mol
C/N=C1\N[C@H](C)[C@@H]1O → CNC1=[NH+][C@H](C)[C@@H]1[O-]: 34.6 ± 0.6
C[C@@H](C(O)=C=N)[C@H](C)O → C[C@@H](C([O-])=C=[NH2+])[C@H](C)O: 38.3 ± 0.6
COC(=C=CF)CCN → C=[O+][C-](/C=C/F)CCN: 43.2 ± 0.6
O=C(Cl)C1=CCCN1S → O=C(Cl)C1=[N+]([S-])CCC1: 50.0 ± 0.6
C#CN1CC[SiH2]1 → C=[C-][N+]1=[SiH]CC1: 52.4 ± 0.4
CCC(=O)CCC(=O)C(N)=O → CCC(=O)C/C=C(/[O-])C(=[NH2+])O: 55.8 ± 0.8
COC#CC(Br)=C=O → C=[O+]/[C-]=C/C(Br)=C=O: 61.8 ± 0.6
CCC1=C=NC=C(O)C1S → CC[C@H]1C#[N+]C=C([O-])[C@@H]1S: 70.9 ± 0.8
O=C(F)C1=C(F)NC1 → O/C(F)=C1\[CH-][NH+]=C1F: 73.0 ± 0.6
CCC(=S)C/C=C/SN → CCC(=S)CCC=S=N: 78.1 ± 0.6
NSC1=C(Cl)CC1 → N=[S+][C-]1CCC1Cl: 80.5 ± 2.1
COC1=CSCC(C)=C1 → C=[O+][C-]1C=C(C)CSC1: 81.7 ± 2.1